Isomers by computed energy, kcal/mol (gas phase, electronic energies; best shapes found; from a machine-learned potential, ±0.6 kcal/mol)

C=C1COCB/C1=C\Cl  0.0
C=C(C)/C(BC=O)=C/Cl  5.3
ClC1CC2=C1BCOC2  6.5
CC12COCB1/C2=C\Cl  35.5

---

C[C@H]1CO[C@H](C#N)C1  0.0
C[C@H]1CO[C@@H](C#N)C1  0.3
C=C(C)CC(O)C#N  6.8
C=C1CC(=N)C(O)C1  7.5
C=C(C)CN=C=CO  44.5

---

CS(=O)CC(O)(C#N)S(C)(=O)=O  0.0
[CH2-][S+]1CC(O)(S(C)(=O)=O)C(=N)O1  16.5
C[S+](O)[CH-]C(O)(C#N)S(C)(=O)=O  24.3
[CH2-][S+](O)CC(O)(C#N)S(C)(=O)=O  35.1
C=S(=O)(O)C(O)(C#N)CS(C)=O  45.2

---

C=NC(C)=C=CC  0.0
C=NC(C)=C1CC1  4.8
C/N=C(/C)C1=CC1  16.4
C=[NH+][C-](C)C1=CC1  37.2